Calculated reaction path (gas phase, electronic energies; ±0.6 kcal/mol)

CP1COC12OCO2 → C=O.CP1COC1=O (retro-[2+2] cycloaddition)

Reactant (Å):
C -1.53 -1.07 0.83
P -1.36 0.33 -0.35
C -0.58 -0.57 -1.79
O 0.77 -0.22 -1.39
C 0.52 0.51 -0.24
O 1.22 0.08 0.90
C 1.80 1.38 0.95
O 1.13 1.79 -0.23
H -2.45 -1.61 0.60
H -0.68 -1.75 0.79
H -1.62 -0.68 1.84
H -0.81 -0.14 -2.76
H -0.72 -1.65 -1.80
H 2.89 1.37 0.84
H 1.49 1.95 1.83

Transition state (Å), 28.8 kcal/mol above it:
C -1.37 -0.88 0.91
P -1.24 0.39 -0.38
C -0.65 -0.57 -1.87
O 0.67 0.07 -1.83
C 0.59 0.66 -0.66
O 1.41 -0.24 0.98
C 1.62 1.04 1.15
O 1.46 1.56 -0.37
H -2.33 -1.38 0.79
H -0.54 -1.58 0.87
H -1.36 -0.39 1.88
H -1.11 -0.35 -2.82
H -0.53 -1.64 -1.72
H 2.62 1.39 1.42
H 0.84 1.63 1.66

Product (Å), at -16.2 kcal/mol:
C -1.33 -0.88 0.54
P -1.54 0.40 -0.75
C -0.74 -0.41 -2.23
O 0.52 0.30 -2.06
C 0.23 0.97 -0.90
O 1.19 -0.24 2.44
C 1.91 0.69 2.15
O 1.00 1.66 -0.30
H -2.22 -1.50 0.56
H -0.45 -1.50 0.39
H -1.23 -0.39 1.51
H -1.17 -0.15 -3.20
H -0.58 -1.48 -2.15
H 2.79 0.56 1.51
H 1.70 1.71 2.50

Changing bonds at start, saddle and product (Å; atoms numbered as listed): C5–O6 1.41, 2.04, 3.67; C7–O8 1.42, 1.61, 2.79